Calculated relative energies of isomers, kcal/mol (electronic energies, gas phase; best shapes found; from a machine-learned potential)

isomer,energy
CN(C)CC(=S)OCCF,0.0
CN(C)/C=C(/S)OCCF,12.1 ± 0.7
CN(C)/C=C(\S)OCCF,13.7 ± 0.7
CN1CC(S)(OCCF)C1,15.4 ± 0.7
CN(C)CC([S-])/[O+]=C\CF,66.2 ± 2.1

isomer,energy
C=C=C(C)SC(=O)CCC,0.0
CC#CCOC(=S)CCC,12.5 ± 0.7
C=C=C(C)OC(=S)CCC,15.4 ± 0.7
CC#C/C=[O+]\C([S-])CCC,71.4 ± 2.2

isomer,energy
C[Si](O)(O)O,0.0
OC[SiH](O)O,56.9 ± 0.3
[O-][SiH]([OH2+])CO,102.5 ± 0.3

isomer,energy
C1CC2C[O+]2C1,0.0
[CH2+]/C=C\CCO,11.3 ± 0.2
[CH2+][C@H]1C[C@@H]1CO,12.4 ± 0.2
C=CCC1C[OH+]1,15.8 ± 0.2